Calculated reactions, lowest barriers found (gas phase, electronic energies; reactants and products apart; closed-shell steps only)

**C[C@@H]1N[C@@]1(O)OF**
→ C/C=N\C(=O)O.F: barrier 8.6 ± 2.1 kcal/mol   ΔE -102.5 ± 0.5 kcal/mol
→ CC(F)NC(=O)O: barrier 15.6 ± 0.5 kcal/mol   ΔE -126.6 ± 0.5 kcal/mol
→ CC1NC1=O.OF: barrier 52.0 ± 0.5 kcal/mol   ΔE 20.1 ± 0.5 kcal/mol
**NO.O=C1C=CC(=O)N1**
→ NOC1(O)C=CC(=O)N1: barrier 38.3 ± 0.7 kcal/mol   ΔE -1.3 ± 0.6 kcal/mol
→ O=C1NC(O)=CC1NO: barrier 74.3 ± 0.7 kcal/mol   ΔE 3.9 ± 0.6 kcal/mol
**N=C=NCCF**
→ C=CF.N#CN: barrier 55.7 ± 0.5 kcal/mol   ΔE 14.4 ± 0.4 kcal/mol
→ C=CN=C=N.F: barrier 64.8 ± 0.4 kcal/mol   ΔE 10.4 ± 0.4 kcal/mol
→ N=C(F)N1CC1: barrier 73.8 ± 0.4 kcal/mol   ΔE 9.9 ± 0.4 kcal/mol
→ N#CNCCF: barrier 77.3 ± 0.5 kcal/mol   ΔE -3.6 ± 0.4 kcal/mol
→ N#C/N=C/CF.[H][H]: barrier 80.7 ± 0.4 kcal/mol   ΔE 31.9 ± 0.4 kcal/mol
→ C=CF.N=C=N: barrier 81.1 ± 0.4 kcal/mol   ΔE 17.9 ± 0.4 kcal/mol
→ C=NC#N.CF: barrier 96.8 ± 0.4 kcal/mol   ΔE 22.9 ± 0.4 kcal/mol
**C=C1CCC1.N=C=NCF**
→ N/C(CC1=CCC1)=N/CF: barrier 35.9 ± 0.7 kcal/mol   ΔE -24.2 ± 0.7 kcal/mol
→ CC1(C(=N)/N=C/F)CCC1: barrier 38.2 ± 0.7 kcal/mol   ΔE -30.7 ± 0.7 kcal/mol
→ CC1(N=C=NCF)CCC1: barrier 40.2 ± 0.7 kcal/mol   ΔE -24.5 ± 0.7 kcal/mol
→ FCN=C=NCC1CCC1: barrier 54.9 ± 0.7 kcal/mol   ΔE -19.7 ± 0.7 kcal/mol
→ CC1(C(F)N=C=N)CCC1: barrier 84.4 ± 0.7 kcal/mol   ΔE -32.2 ± 0.7 kcal/mol